Easiest reactions found, calculated (gas phase, no zero-point energy; products apart)

reaction, reaction energy, barrier (eV)
C/C(C=S)=C1/CC1Cl>>CC1=CSC/C1=C/Cl,-1.46 ± 0.02,1.11 ± 0.03
C/C(C=S)=C1/CC1Cl>>C/C(=C/S)C1=CC1Cl,0.39 ± 0.02,1.56 ± 0.02
C/C(C=S)=C1/CC1Cl>>C/C(=C/SCl)C1=CC1,0.82 ± 0.02,2.71 ± 0.09
C/C(C=S)=C1/CC1Cl>>CC(C=S)=C1C=C1.Cl,1.30 ± 0.02,3.03 ± 0.09